Loss of methanethiol: 8 computed examples (gas phase, electronic energies; closed-shell steps only)

barrier in kJ/mol
CSCC(O)N(C)C | CN(C)CC=O.CS | 268 ± 2
CSC1(C)CCC(=O)C1=S | C=C1CCC(=O)C1=S.CS | 220 ± 9
CSC(C)(CBr)CCCl | C=C(CBr)CCCl.CS | 285 ± 3
CSC(C)(CBr)CCCl | C/C(=C/CCl)CBr.CS | 292 ± 9
CSCC1=CC(N)CC1 | C=C1C=C(N)CC1.CS | 293 ± 9
CS/C(C)=[NH+]\C(C)(C)C | CC1=[NH+]C(C)(C)C1.CS | 365 ± 3
CSC(C)(CBr)CCCl | C/C(=C/Br)CCCl.CS | 301 ± 9
CSC(C)(CBr)CCCl | C/C(=C\CCl)CBr.CS | 293 ± 9